Calculated reaction energies (gas phase, no zero-point energy; reactants and products apart; closed-shell steps only; machine-learned potential)

reactant: CC(=O)[SH+]c1ccccn1
product: CC(=O)[n+]1ccccc1S
reaction energy: -0.96 ± 0.03 eV

reactant: CC(=O)[SH+]c1ccccn1
product: CC(=O)Sc1cccc[nH+]1
reaction energy: -1.70 ± 0.03 eV

---

reactant: C=C=NC(C)CF
product: C=CCF.CC#N
reaction energy: -0.21 ± 0.02 eV

reactant: C=C=NC(C)CF
product: C/C=C/F.CC#N
reaction energy: -0.31 ± 0.02 eV

reactant: C=C=NC(C)CF
product: C/C=C\F.CC#N
reaction energy: -0.34 ± 0.02 eV

reactant: C=C=NC(C)CF
product: C=C=NC(=C)C.F
reaction energy: 0.40 ± 0.02 eV

reactant: C=C=NC(C)CF
product: C=C=NCC(C)F
reaction energy: -0.06 ± 0.02 eV

---

reactant: CC(C)(P)CS.N/C=C(\Cl)CN
product: C[C@](P)(CS)C[C@@H]([NH3+])[C-](Cl)CN
reaction energy: 2.05 ± 0.04 eV

reactant: CC(C)(P)CS.N/C=C(\Cl)CN
product: C[C@](P)(CS)C[C@@H](N)[C@H](Cl)CN
reaction energy: -0.67 ± 0.04 eV

reactant: CC(C)(P)CS.N/C=C(\Cl)CN
product: CC(C)(P)C(S)C(Cl)(CN)CN
reaction energy: -0.30 ± 0.04 eV

---

reactant: C/C(F)=C/[SiH](C)C
product: C#CC.C[SiH](C)F
reaction energy: -0.22 ± 0.02 eV

reactant: C/C(F)=C/[SiH](C)C
product: C=C=C[SiH](C)C.F
reaction energy: 1.17 ± 0.02 eV

reactant: C/C(F)=C/[SiH](C)C
product: C=C(C)F.C=[SiH]C
reaction energy: 2.41 ± 0.02 eV

reactant: C/C(F)=C/[SiH](C)C
product: C.C=C(F)/C=[SiH]/C
reaction energy: 2.09 ± 0.02 eV

---

reactant: CC#CC(C)P.OC[C@H]1N[C@H]1F
product: C/C(=C\[C@H](C)P)OC[C@H]1N[C@H]1F
reaction energy: -1.09 ± 0.04 eV

---

reactant: CNC#CPC
product: CN[C]/C=P\C
reaction energy: 0.61 ± 0.02 eV

reactant: CNC#CPC
product: CNC=C=PC
reaction energy: -0.14 ± 0.02 eV

reactant: CNC#CPC
product: C/N=C\C#[PH]C
reaction energy: 1.44 ± 0.02 eV

---

reactant: C[C@]1(SCP)[C@@H]2OCN21
product: C=NC(C)(C=O)SCP
reaction energy: -1.45 ± 0.03 eV

reactant: C[C@]1(SCP)[C@@H]2OCN21
product: C=O.CC1(SCP)C=N1
reaction energy: 0.50 ± 0.03 eV

---

reactant: C/C=C1\CC1NCO
product: C/C=C1\CC1N.C=O
reaction energy: 0.80 ± 0.02 eV

reactant: C/C=C1\CC1NCO
product: C/C=C(/CO)CC=N
reaction energy: -1.05 ± 0.02 eV